Isomers, calculated energies in kcal/mol (gas phase, no zero-point energy; best shapes found; ±0.7 kcal/mol)

CCN(CN)C1=NCC1F < CCN(CN)C1=C(F)CN1 < CC[NH+](CN)C1=C(F)C[N-]1
0.0, 18.6, 67.5